Partners for NC(=O)CN=C=S: lowest calculated barriers found (electronic energies, gas phase; relative to separate molecules; ±0.7 kcal/mol)

- methylborane → CBS/C=N/CC(N)=O (barrier 5.3 kcal/mol, reaction energy -36.4 kcal/mol)
- nitrone → CN1CS/C(=N/CC(N)=O)O1 (barrier 7.6 kcal/mol, reaction energy -21.2 kcal/mol)
- phosphaethene → CPOC(=N)CN=C=S (barrier 18.4 kcal/mol, reaction energy -21.6 kcal/mol)
- N,N-dimethylvinylamine → CC(OC(=N)CN=C=S)N(C)C (barrier 21.0 kcal/mol, reaction energy -1.8 kcal/mol)
- methanethiol → CSC(=S)NCC(N)=O (barrier 31.7 kcal/mol, reaction energy -21.8 kcal/mol)
- methyl vinyl ether → COC(C)OC(=N)CN=C=S (barrier 32.8 kcal/mol, reaction energy -7.7 kcal/mol)
- ethanol → CCO/C(S)=N\CC(N)=O (barrier 33.7 kcal/mol, reaction energy -2.5 kcal/mol)
- dimethylamine → CN(C)C(N)(O)CN=C=S (barrier 34.4 kcal/mol, reaction energy 0.1 kcal/mol)
- isoprene → C=CC(C)(C)O/C(N)=C/N=C=S (barrier 37.6 kcal/mol, reaction energy 8.0 kcal/mol)
- pyrrole → NC(=O)/C=N\C(=S)C1CC=CN1 (barrier 41.6 kcal/mol, reaction energy 14.2 kcal/mol)
- cyclopentadiene → NC(=O)C/N=C\SC1C=CC=C1 (barrier 41.8 kcal/mol, reaction energy -4.5 kcal/mol)
- hydrogen cyanide → N=CC(=S)/N=C/C(N)=O (barrier 44.1 kcal/mol, reaction energy 5.5 kcal/mol)